Calculated relative energies of isomers, kJ/mol (electronic energies, gas phase; best shapes found; from a machine-learned potential, ±3 kJ/mol)

COB[C@@H](S)[Si@H](N)OC  0
COSBC[SiH](N)OC  107
CO[SiH](N)C1[BH2-][S+]1OC  218
B[C@@H](SOC)[Si@H](N)OC  236

S=C[C@@H]1C[C@H]1c1cccs1  0
SC1C=C(c2cccs2)C1  0
S[C@@H]1[C@@H]2[C@@H](c3cccs3)[C@H]12  89
S[C@@H]1[C@@H]2C=C3C=C[C@H](S3)[C@H]12  275

CC#C/C=C\C=C\C(F)(F)F  0
CC#C/C=C/C=C/C(F)(F)F  1
C=C=C=C[C@@H]1C[C@H]1C(F)(F)F  86
CC#C[C@H]1[C@@H]2[C@H]1[C@H]2C(F)(F)F  127
CC=C=CC1C=C1C(F)(F)F  178

C=CCN(C)C(=O)Cl  0
CN1CC=CC1(O)Cl  19
CNC/C=C\C(=O)Cl  41

C[C@@H]1[C@@H](F)O[C@@H](O)[C@]1(C)O  0
CC[C@@H](F)O[C@@H](O)C(C)=O  30
C=C(O)[C@H](O)O[C@H](F)CC  75

CC(=O)/N=C/[C@@H]1C[C@@H]1CN  0
CC(=O)N/C=C1\CC1CN  15
CC(=O)N[C@@H]1[C@H]2[C@@H](CN)[C@@H]12  72
CC(=O)N[C@@H]1[C@H]2[C-](C[NH3+])[C@@H]12  350